Isomers by computed energy, eV (gas phase, no zero-point energy; best shapes found; ±0.03 eV)

| isomer | energy |
|---|---|
| C#C[C@@H]1BC[C@@](C)(Br)S1 | 0.00 |
| CC1(Br)CB2CC2=CS1 | 0.57 |
| C#CC1[SH+][BH-]1CC(=C)Br | 0.66 |